Calculated reactions, lowest barriers found (gas phase, no zero-point energy; products apart; closed-shell steps only)

C/N=C/CCSN

| product | barrier (kcal/mol) | reaction energy (kcal/mol) | kind |
|---|---|---|---|
| C/N=C/CC=S.N | 59.1 ± 0.5 | +11.3 ± 0.5 | loss of ammonia |
| CN[C@@H]1C[C@H]1SN | 66.0 ± 0.6 | +14.5 ± 0.5 |  |
| CNC1CCSN1 | 66.3 ± 0.6 | -5.6 ± 0.5 |  |
| CN/C=C/CSN | 67.3 ± 0.5 | +4.3 ± 0.5 | [1,3] hydrogen shift |

C/C=C/C(C#CSC)NC

| product | barrier (kcal/mol) | reaction energy (kcal/mol) | kind |
|---|---|---|---|
| C/C=C/C=C=CSC.C=N | 49.2 ± 0.7 | +9.9 ± 0.7 |  |
| C/C=C/C(=C\[C]SC)NC | 56.6 ± 0.7 | +13.6 ± 0.7 | [1,2] hydrogen shift |
| CN[C@@H]1[C@H]2[C@H](C)[C@]21[C]SC | 58.6 ± 0.7 | +40.8 ± 0.7 |  |
| C#CSC.C/C=C/C=N/C | 63.5 ± 0.7 | +14.2 ± 0.7 |  |
| CSC#C[C@@H]1C[C@H](C)CN1 | 95.5 ± 0.7 | -17.2 ± 0.7 |  |
| CN[C@@H]1C#CSC[C@H](C)C1 | 99.0 ± 0.7 | -1.5 ± 0.7 |  |

CC1(C)CC2CCON21

| product | barrier (kcal/mol) | reaction energy (kcal/mol) | kind |
|---|---|---|---|
| C1=NOCC1.C=C(C)C | 46.6 ± 2.1 | +7.1 ± 0.6 | retro-[2+2] cycloaddition |
| C=CC1CC(C)(C)N1O | 79.5 ± 2.1 | +6.5 ± 0.6 |  |
| COCCC1CC(C)=N1 | 92.8 ± 2.1 | -15.4 ± 0.6 |  |

CC1(C)[C@@H](O)N[C@]1(C)N

| product | barrier (kcal/mol) | reaction energy (kcal/mol) | kind |
|---|---|---|---|
| CC(C)=C(C)N.N=CO | 52.1 ± 0.7 | +6.8 ± 0.7 | retro-[2+2] cycloaddition |
| CC1=NC(O)C1(C)C.N | 57.3 ± 0.6 | +13.7 ± 0.6 | loss of ammonia |
| CC1(C)C=NC1(C)N.O | 58.9 ± 0.6 | +14.8 ± 0.6 | loss of water |
| CC(=N)N.CC(C)=CO | 73.1 ± 0.6 | +6.3 ± 0.7 | retro-[2+2] cycloaddition |
| CC(C)C(C)(N)NC=O | 78.7 ± 0.6 | -22.0 ± 0.6 |  |